Calculated relative energies of isomers, kcal/mol (gas phase, electronic energies; best shapes found; ±0.8 kcal/mol)

isomer,energy
C[Si](C)(C)/C(S)=C/CC(=O)O,0
C[Si](C)(C)C(=S)CCC(=O)O,0
C[Si](C)(C)C1CCC(=O)OS1,10
C[Si](C)(C)C1(S)CC=C(O)O1,22
C[Si](C)(C)C1=CCC(O)OS1,24

isomer,energy
CC(=O)CCC(=S)NC(C)=O,0
CC(=O)NC1=CCC(C)(O)S1,4
CC(=O)CCC(=S)/N=C(\C)O,13
CC(=O)CC/C(S)=N\C(C)=O,13
C=C1CCC(S)(NC(C)=O)O1,14
CC1=NC(=S)CCC(C)(O)O1,16